Lowest calculated barriers found (gas phase, no zero-point energy; products apart; closed-shell steps only; from a machine-learned potential, ±0.6 kcal/mol)

CC(C)C(C[SiH3])ON

| product | barrier (kcal/mol) | reaction energy (kcal/mol) |
|---|---|---|
| C=CC(C)C.NO[SiH3] | 49.3 | -1.5 |
| CC(C)/C=C/[SiH3].NO | 63.1 | 17.2 |
| CC(C)=CC[SiH3].NO | 70.5 | 15.5 |